Calculated reactions, lowest barriers found (gas phase, no zero-point energy; relative to separate molecules; products apart, ions in contact; closed-shell steps only)

**C=COC.CCC(C)=C=O**

| product | reaction energy (kcal/mol) | barrier (kcal/mol) | kind |
|---|---|---|---|
| CCC(=C=O)CC(C)OC | -21.6 ± 0.4 | 90.6 ± 0.5 | addition |


**O=C=C(Cc1ccc(F)cc1)C1CO1**

| product | reaction energy (kcal/mol) | barrier (kcal/mol) | kind |
|---|---|---|---|
| O=C/C=C(\C=O)Cc1ccc(F)cc1 | -24.4 ± 1.0 | 35.5 ± 1.0 |  |
| CC(=O)C(=C=O)Cc1ccc(F)cc1 | -36.2 ± 1.0 | 60.4 ± 2.3 |  |
| O=C=C1CC2=CCC(F)=C[C@@H]2[C@]12CO2 | 15.3 ± 1.0 | 93.7 ± 1.0 |  |


**NC(=O)C(=O)c1ccccc1**

| product | reaction energy (kcal/mol) | barrier (kcal/mol) | kind |
|---|---|---|---|
| N=C(O)C(=O)c1ccccc1 | 14.3 ± 0.8 | 49.3 ± 0.8 | [1,3] hydrogen shift |
| O=C1NC1(O)c1ccccc1 | 43.6 ± 0.8 | 52.4 ± 0.8 |  |
| N=C=O.O=C=C1C=CC=CC1 | 53.0 ± 0.8 | 95.1 ± 2.2 | loss of isocyanic acid |
| O=C1N[C@@H]2C=CC=C[C@H]2C1=O | 35.4 ± 0.8 | 97.6 ± 0.8 |  |
| N=C1OC2CC=CC=C2C1=O | 40.7 ± 0.8 | 112.4 ± 0.8 |  |


**O=C/C(=C/O)SS**

| product | reaction energy (kcal/mol) | barrier (kcal/mol) | kind |
|---|---|---|---|
| O=CC(=S)C=O.S | 31.1 ± 0.5 | 36.8 ± 0.5 | loss of hydrogen sulfide |


**C[N+](C)(/C=C/CO)CN**

| product | reaction energy (kcal/mol) | barrier (kcal/mol) | kind |
|---|---|---|---|
| C=C=C[N+](C)(C)CN.O | 18.0 ± 0.6 | 66.6 ± 0.6 | loss of water |
| CC(/C=[N+](/C)CN)CO | -12.1 ± 0.6 | 89.9 ± 0.7 | [1,3] shift of a group |
| C=C[N+](C)(C)CN.C=O | 15.6 ± 0.6 | 93.0 ± 0.6 | loss of formaldehyde |


**CC(=O)/C(C)=C(\S)CCO**

| product | reaction energy (kcal/mol) | barrier (kcal/mol) | kind |
|---|---|---|---|
| C/C(O)=C(\C)C(=S)CCO | -1.5 ± 0.7 | 2.7 ± 0.7 | [1,5] hydrogen shift |


**CC(S)=C=O**

| product | reaction energy (kcal/mol) | barrier (kcal/mol) | kind |
|---|---|---|---|
| CC1SC1=O | -3.7 ± 0.3 | 42.7 ± 0.4 |  |
| C=C(S)C=O | -4.1 ± 0.4 | 69.3 ± 0.4 | [1,3] hydrogen shift |


**CC(=O)CC(C)=C=O**

| product | reaction energy (kcal/mol) | barrier (kcal/mol) | kind |
|---|---|---|---|
| CC1=CC(C)OC1=O | -25.4 ± 0.3 | 30.5 ± 0.3 |  |
| CC1=CC(C)C(=O)O1 | -21.8 ± 0.3 | 37.3 ± 0.3 |  |
| CC1CC(=O)CC1=O | -20.4 ± 0.3 | 65.7 ± 0.4 |  |
| CC(=C=O)/C=C(\C)O | 9.1 ± 0.3 | 66.1 ± 0.3 | [1,3] hydrogen shift |
| CC(=O)CC1CC1=O | 19.8 ± 0.3 | 74.7 ± 0.3 |  |